Calculated reactions, lowest barriers found (gas phase, no zero-point energy; products apart; ±0.02 eV)

C=CC(C)(F)/N=N/C

| product | barrier (eV) | reaction energy (eV) |
|---|---|---|
| C=NN1[C@H](C)[C@]1(C)F | 2.26 | +0.41 |
| C=CC(C)(F)NN=C | 2.89 | -0.12 |
| C=C=C(C)/N=N/C.F | 3.10 | +1.10 |